Isomers, calculated energies in kcal/mol (electronic energies, gas phase; best shapes found; ±0.7 kcal/mol)

BCC(=C)/C(O)=C\C(C)=S  0.0
BCC(=C)C(O)=C=C(C)S  12.1
SC1=C=C2[OH+][BH2-]CC2CC1  14.8